Isomers by computed energy, kcal/mol (electronic energies, gas phase; best shapes found; machine-learned potential, ±0.6 kcal/mol)

isomer,energy
C=CC(C=O)COC,0
C=C/C(=C\OC)CO,3
C=C/C(=C/OC)CO,4
C=CC1(COC)CO1,18
C=C=C(CO)COC,19
C=C[C-](COC)[O+]=C,55

---

isomer,energy
CCSCC(=N)N,0
CCSC=C(N)N,5
CCSC/N=C/N,10

---

isomer,energy
C=C[C@]1(C(=C)C)CC(=O)[C@@H]1S,0
C=C=C1C(=C)C[C@](C)(O)[C@H]1S,1
C=C=C(C(=C)C)C(S)C(C)=O,4
C=C=C1[C@H](S)C(=C)OC[C@H]1C,10

---

isomer,energy
O=CCC=C=CCF,0
O=CCCC#CCF,1
FCC1=C=CCCO1,24

---

isomer,energy
C=CCC1=CSCC1,0
C1=C(C2CC2)CCS1,5
C/C=C(\C=S)C1CC1,20
C=CC(C=S)C1CC1,27

---

isomer,energy
C=C(N)CC=O,0
N=C1CCOC1,2
NC1=CCOC1,5
COCC=C=N,29
C=CC(=[NH2+])C[O-],53

---

isomer,energy
CC1(F)C=C1/C=C(\N)CO,0
C[C@]1(F)C=C1C[C@@H](N)C=O,3
CC1(F)C=C1CC(=N)CO,5
C[C@]1(F)C=C1C[C@]1(N)CO1,17
C[C@]1(F)C=C1C[C@]1(N)[CH-][OH+]1,77

---

isomer,energy
CCC1=CC(=O)OC(S)(Br)N1,0
CCC1=[NH+]C([S-])(Br)OC(O)=C1,22
CCC1=C=C(O)OC(S)(Br)N1,58
CC/C(C#CO)=[NH+]/C([O-])(S)Br,70

---

isomer,energy
CC1=CSN=CC1S,0
C[C@]12CSN=C[C@H]1S2,2
CC1=CSN[C@H]2S[C@@H]12,7
C[C@H]1C=S=N[C@@H]2S[C@H]12,25

---

isomer,energy
CC1CC(C)(C)SO1,0
CC1CC(C)(C)S1=O,8
C=C(C)CC(C)OS,21